Calculated barriers (gas phase, no zero-point energy; relative to separate molecules; closed-shell steps only; machine-learned potential, ±4 kJ/mol)

**C=NC(C)(F)Cl.CC1C/C1=C/Br**

| product | barrier (kJ/mol) | kind |
|---|---|---|
| C[C@H]1C=C1[C@H](Br)CN[C@](C)(F)Cl | 146 | addition |
| CC1=C([C@H](Br)CN[C@@](C)(F)Cl)C1 | 159 | addition |

**CPC(C)(S)Cl.N=C=C(O)Br**

| product | barrier (kJ/mol) | kind |
|---|---|---|
| CPC(C)(S)Cl.N=CC(=O)Br | 87 |  |
| CP[C@](C)(Cl)SC(=N)[C@@H](O)Br | 146 | addition |

**C#CC1=CON1.C#CN/C=C/C**

| product | barrier (kJ/mol) | kind |
|---|---|---|
| C/C=C/[NH+]1[C-]=CC=C1C1=CON1 | 86 | [3+2] cycloaddition |

**FC(F)(F)c1ccc(C2C=CNC=C2)cc1**

| product | barrier (kJ/mol) | kind |
|---|---|---|
| FC(F)(F)c1ccc([C@H]2[C@H]3C=NC[C@H]32)cc1 | 303 |  |